Isomers, calculated energies in kJ/mol (electronic energies, gas phase; best shapes found)

O=NO[C@@H]1C(=O)NC(=O)[C@H]1c1ccc(Cl)cc1 < O=C1NC(=O)[C@@H](c2ccc(Cl)cc2)[C@@H]1[N+](=O)[O-] < O=C1NC(=O)C(c2ccc(Cl)cc2)C=[N+]([O-])O1
0, 3 ± 5, 95 ± 5

C/C(CF)=N\C(C)C < C/C(=C\F)NC(C)C < C/C(CF)=[NH+]/[C-](C)C < C[CH-]/[NH+]=C(/C)C(C)F < C/C(=[C-]\F)[NH2+]C(C)C
0, 21 ± 2, 137 ± 2, 138 ± 2, 260 ± 2

Oc1cnnc(O)c1 < [O-]c1c[nH+]nc(O)c1 < O=C1C=NN=C(O)C1 < C=[N+]1N=C(O)C=C1[O-] < O=C1C=C(O)N=NC1 < O=C1CN=NC(=O)C1 < O=C1C=C([O-])[NH+]=NC1 < O=C1C=NN2[C@@H](O)[C@H]12
0, 29 ± 2, 65 ± 2, 74 ± 2, 97 ± 2, 104 ± 2, 144 ± 2, 163 ± 2

CC(O)(F)C(=N)N < CC(F)/C(N)=N/O < C[C@@H](F)[C@@]1(N)NO1 < C/C(F)=C(/N)NO < C/C(F)=C(/N)[NH2+][O-]
0, 149 ± 2, 237 ± 2, 242 ± 2, 333 ± 2